[R]CF with phosphaethene: computed barriers for 9 substituents R (electronic energies, gas phase; relative to separate molecules; closed-shell steps only; lowest routes found; machine-learned potential)

R = allyl: C=CCCF.C=P → C=CCCCPF

| R | barrier (kcal/mol) | reaction energy (kcal/mol) |
|---|---|---|
| trifluoromethyl | 57 ± 2 | -55 ± 1 |
| dimethylphosphino | 49 ± 1 | -51 ± 1 |
| vinyl | 46 ± 2 | -50 ± 1 |
| trifluoromethoxy | 60 ± 1 | -47 ± 1 |
| H | 54 ± 1 | -51 ± 1 |
| benzyl | 54 ± 1 | -48 ± 1 |
| chloromethyl | 56 ± 2 | -50 ± 1 |
| allyl | 53 ± 1 | -48 ± 1 |
| tert-butyl | 54 ± 1 | -47 ± 1 |